[1,3] shift of a group: 6 computed examples (gas phase, no zero-point energy; closed-shell steps only; from a machine-learned potential)

barrier, reaction energy in kJ/mol
N#CC1(CN)CC1=O | N#C[C-]1C[NH2+]C(=O)C1 | 78 ± 2 | +63 ± 2
C=C(C)C(=O)N1BO1 | C=C(C)C1=NOBO1 | 36 ± 2 | -221 ± 2
CC1C(=O)N1C | C/N=C1\OC1C | 139 ± 2 | +22 ± 2
SC1=CCCS1 | S=C(S)C1CC1 | 264 ± 9 | +60 ± 2
CCN/C=N/OCC | CCON(C=N)CC | 318 ± 2 | +15 ± 2
CNSN=C=O | CNSOC#N | 213 ± 2 | +91 ± 2